Loss of hydrogen fluoride: 6 computed examples (electronic energies, gas phase; products apart; closed-shell steps only; machine-learned potential, ±2 kJ/mol)

reaction energy in kJ/mol
CC1=NCC(F)N1C>>Cc1nccn1C.F  -6
C/C=C(/C)NC(C)F>>C/C=C(C)\N=C\C.F  60
CC(C)(F)S/C=C/Cl>>C=C(C)S/C=C/Cl.F  69
CC/C(F)=C(\C)S>>CCC1=C(C)S1.F  150
CC[C@@](C)([C@@H](C)F)[C@@H](C)CN>>C=C[C@](C)(CC)[C@@H](C)CN.F  65
F[C@@]12CC[C@@H](C1)OC2>>C1=C2CCC(C2)O1.F  273